Loss of ethane: 8 computed examples (gas phase, no zero-point energy; products apart; closed-shell steps only; machine-learned potential)

reaction energy, barrier in kcal/mol
- BCO/C(=C/C)CCC → BCOC(=C)C=C.CC: 20.4 ± 0.6, 82.2 ± 2.1
- CC[C@@H](N)[C@@H]1SC[C@@H]1C → CC.C[C@H]1CS[C@H]1C=N: 19.5 ± 0.6, 105.0 ± 0.6
- C=CN(C)C(O)CC → C=CN(C)C=O.CC: -2.0 ± 0.6, 79.5 ± 0.6
- CCC(=O)C(N)CP(O)S → CC.NC1CP(S)OC1=O: 5.8 ± 0.7, 76.7 ± 0.7
- C/C=C(\C)C(S)(CC)CO → C/C=C(\C)C(=S)CO.CC: 16.7 ± 0.7, 72.5 ± 0.7
- C=C=CC(C)(S)CC → C=C=CC(C)=S.CC: 15.0 ± 0.6, 77.1 ± 0.6
- CCC(O)(NO)C(C)(C)C → CC.CC(C)(C)C(=O)NO: -1.0 ± 0.7, 81.0 ± 0.7
- CCC(C)(CCO)C(C)(C)F → C=C(CCO)C(C)(C)F.CC: 18.7 ± 0.8, 112.7 ± 0.8